Calculated reactions, lowest barriers found (electronic energies, gas phase; relative to separate molecules; from a machine-learned potential, ±3 kJ/mol)

COCN=C=N.[CH2-][S+](C)C

| product | reaction energy (kJ/mol) | barrier (kJ/mol) | kind |
|---|---|---|---|
| COC/N=C(/[NH-])C[S+](C)C | -83 | 44 | addition |